Loss of acetylene, calculated (gas phase, no zero-point energy; products apart; closed-shell steps only; machine-learned potential)

(barrier, reaction energy; kJ/mol)
C#CC(F)/N=C(\C)SN=O>>C#C.C=C(/N=C\F)SN=O  236 ± 3  95 ± 3
C=CC(Br)=C=O>>C#C.OC#CBr  385 ± 2  319 ± 2
C#CC(O)=C=C(N)CC>>C#C.CCC(=N)C#CO  256 ± 3  130 ± 3
C#CC(O)(O)S>>C#C.OC(O)=S  276 ± 2  -10 ± 2
C#CC(C)(C)C=C>>C#C.C=CC(=C)C  417 ± 1  96 ± 1
C=C[C@]1(C)C=NC[C@@H]1Cl>>C#C.CC1=CNCC1Cl  309 ± 3  170 ± 3
C=CC(C=C)CO>>C#C.C/C=C\CO  302 ± 1  162 ± 1
C#CC(C)(C)C=C>>C#C.C=C=C(C)C  287 ± 1  151 ± 1